Lowest calculated barriers found (electronic energies, gas phase; products apart; closed-shell steps only)

{"reactant": "C=C(C)[C@@H]1O[C@H]1C(=O)OC", "reactions_kcal_mol": [{"product": "C=C(C)CC(=O)C(=O)OC", "barrier": 57.8, "reaction_energy": -20.0, "error": 2.1}, {"product": "COC(=O)C(=O)C=C(C)C", "barrier": 58.4, "reaction_energy": -23.2, "error": 2.1}, {"product": "C=C(C)/C(O)=C/C(=O)OC", "barrier": 82.4, "reaction_energy": -30.8, "error": 2.0}, {"product": "C=C(C)C1OC1=C=O.CO", "barrier": 86.5, "reaction_energy": 64.4, "error": 0.4, "type": "loss of methanol"}]}


{"reactant": "N#CC1N=CCCS1", "reactions_kcal_mol": [{"product": "C=C/N=C/C#N.C=S", "barrier": 53.2, "reaction_energy": 44.3, "error": 0.6, "type": "retro-[4+2] cycloaddition"}, {"product": "C=C/N=C\\C#N.C=S", "barrier": 54.7, "reaction_energy": 44.0, "error": 0.6, "type": "retro-[4+2] cycloaddition"}, {"product": "C#N.C1=CN=CSC1", "barrier": 60.0, "reaction_energy": 19.2, "error": 0.6, "type": "loss of hydrogen cyanide"}, {"product": "N=C=C/N=C\\CC=S", "barrier": 68.1, "reaction_energy": 41.8, "error": 0.6}, {"product": "N#C/C=N/CCC=S", "barrier": 68.5, "reaction_energy": 19.0, "error": 0.6}, {"product": "N#C/C=N\\CCC=S", "barrier": 71.2, "reaction_energy": 18.5, "error": 0.6}, {"product": "C1=NC2CCSC1=N2", "barrier": 72.3, "reaction_energy": 37.8, "error": 0.6}, {"product": "C1=NC2(C=N2)SCC1", "barrier": 75.4, "reaction_energy": 35.1, "error": 0.6}, {"product": "CC(C=S)/N=C/C#N", "barrier": 87.8, "reaction_energy": 17.5, "error": 0.6}, {"product": "N=C1[C@@H]2C=N[C@H]1SC2", "barrier": 88.3, "reaction_energy": 5.9, "error": 0.6}]}